[1,2] shift of a group, calculated (gas phase, electronic energies; closed-shell steps only; from a machine-learned potential)

(barrier, reaction energy; kcal/mol)
CN(/C=C/CF)C[N+](=O)[O-]>>CN(/C=C/CF)CON=O  39 ± 1  -1 ± 1
CC1(C)[S+]=C[B-](=O)C1=S>>CC1(C)SC(B=O)C1=S  15 ± 2  -36 ± 1
COC1(C)CCONC1>>COC1(C)CC[NH+]([O-])C1  64 ± 2  15 ± 1
C=C1SONCC1C>>C=C1C(C)CNS1=O  24 ± 2  -33 ± 1
CN1CC(=N)C1(F)Cl>>CN1C[C]NC1(F)Cl  82 ± 2  13 ± 1
C=CN(C)C[N+](=O)[O-]>>C=CN(C)CON=O  38 ± 1  -1 ± 1
CC(C)/C=C/N(C)C[N+](=O)[O-]>>CC(C)/C=C/N(C)CON=O  36 ± 1  0 ± 1
C=C(S)/C=C\C(BC)NN>>C=C(S)/C=C/[BH-](C)/C=[NH+]/N  38 ± 1  0 ± 1
CN(/C=C/S(C)=O)CCl>>CSO/C=C/N(C)CCl  71 ± 1  6 ± 1
O=C=C=NC1=CCO1>>[O-]C#C[N+]#CC1CO1  51 ± 2  6 ± 1